[1,3] shift of a group: 6 computed examples (gas phase, electronic energies; closed-shell steps only; machine-learned potential)

reaction energy, barrier in kJ/mol
CO/C(CS)=C(\C)CBr | C=C(C)C(Br)(CS)OC | -2 ± 3 | 141 ± 3
C[C@]1(Cl)C[C@H]1C=S | CC1(Cl)C=CSC1 | -106 ± 2 | 177 ± 9
C=CC12CCN(C1=C)C(=O)O2 | C=CC1=C2COC(=O)N2CC1 | -102 ± 3 | 178 ± 3
NC(=O)C1=C[C@H]2CC[C@@H]1C2 | NC(=O)[C@@]12C=CCC[C@@H]1C2 | 36 ± 3 | 253 ± 9
CCSC(C)CCl | [CH2-]C(C)[S+](Cl)CC | 272 ± 9 | 284 ± 9
CS(=O)(=O)CC(F)F | C=S(C)(=O)OC(F)F | 198 ± 2 | 414 ± 2